Addition, calculated barrier and reaction energy (electronic energies, gas phase; relative to separate molecules; closed-shell steps only; from a machine-learned potential)

(barrier, reaction energy; kcal/mol)
C1=NC12CS2.N/C(F)=C(/N)S>>NC(=S)[C@](N)(F)[C@@H]1N[C@@]12CS2  3.7 ± 0.8  -55.1 ± 0.8
C=CO/N=C\S.CO[C]C(=N)N>>C=CO/N=C(\S)C(OC)C(=N)N  9.7 ± 0.8  -73.8 ± 0.8
C/C(Br)=C1\NP1.SC1=COCO1>>C[C@](Br)([C@H]1NP1)[C@@H]1OCOC1=S  15.9 ± 0.8  -49.2 ± 0.8
BrCC1C=CS1.C/C(O)=C(/N)F>>CC(=O)[C@](N)(F)[C@@H]1C[C@@H](CBr)S1  22.8 ± 0.8  -42.4 ± 0.8
CN(N)CBr.N=C(F)C1=CC1>>CN(CBr)[NH2+]C1C/C1=C(\[NH-])F  23.7 ± 0.8  14.7 ± 0.8
C=CC/C=N/C.ONCC=C=S>>C/N=C/C=C\CS/C=C\CNO  25.1 ± 0.8  -26.0 ± 0.8
C/C(Br)=C1\NP1.SC1=COCO1>>C[C@](Br)(C1=NP1)[C@@H]1OCO[C@H]1S  26.0 ± 0.8  -37.1 ± 0.8
F/C=C1\OC1=S.S=C(S)C1CC1>>FCC1(SC(=S)C2CC2)OC1=S  26.3 ± 0.8  -34.4 ± 0.8
BrCC1C=CS1.C/C(O)=C(/N)F>>CC(=O)[C@](N)(F)[C@@H]1CS[C@H]1CBr  26.5 ± 0.8  -39.7 ± 0.8
BrCC1C=CS1.C/C(O)=C(/N)F>>CC(=O)[C@](N)(F)[C@H]1CS[C@@H]1CBr  28.5 ± 0.8  -40.9 ± 0.8
C=C(F)C(C)F.CN1CC(O)=N1>>C[C@H](F)[C@@](C)(F)N1C(=O)CN1C  28.7 ± 0.8  -40.6 ± 0.8
Cc1coc(O)n1.Oc1cnsc1>>Cc1coc(=O)n1C1(O)C=NSC1  32.0 ± 1.0  -11.1 ± 0.9
C=C(F)C(C)F.CN1CC(O)=N1>>C[C@H](F)[C@@H](F)CN1C(=O)CN1C  32.2 ± 0.8  -35.2 ± 0.8
C/N=C/NOC.CC1(S)C=C1>>CO/N=C\N(C)[C@H]1C[C@]1(C)S  32.5 ± 0.8  -50.4 ± 0.8
CC(F)CC=N.O=NC=C1CC1>>CC(F)CC(=N)O/N=C\C1CC1  35.2 ± 2.2  -53.4 ± 2.2
C[SiH](F)Br.Cc1ncc(CO)o1>>C[C@]1([Si@@](C)(F)Br)N=C[C@H](CO)O1  40.0 ± 0.9  -7.5 ± 0.8
CC(C)(O)CF.[O+]#C[B-]1=CCC1>>CC(C)(CF)/[O+]=C(/O)[B-]1=CCC1  43.4 ± 0.9  3.3 ± 0.8
C=CC(C)(N)N.O=C1SC=NOS1=O>>C=CC(C)(N)NC1NOS(=O)C(=O)S1  43.6 ± 1.0  -10.1 ± 1.0
C=C(F)C(C)F.CN1CC(O)=N1>>C[C@H](F)[C@](C)(F)OC1=NN(C)C1  45.9 ± 0.9  -22.3 ± 0.8
C=C/C=C\NO.N=C1CC(F)O1>>C[C@H](/C=C\NO)NC1=C[C@@H](F)O1  49.3 ± 0.8  -2.0 ± 0.8
C=C1C=NC1=O.NC1(O)CNC1>>NC1(O)CN(CC2=CNC2=O)C1  49.7 ± 0.8  -18.2 ± 0.8
C=N/C(C)=C/Cl.C[C@H](O)[C@@H](N)Br>>C/C(CCl)=N/C[C@@](C)(O)[C@@H](N)Br  49.8 ± 2.2  -26.8 ± 0.8
C1C[SiH2]CN1.CNC=C(C)C>>CNCC(C)(C)N1CC[SiH2]C1  53.3 ± 0.8  -16.5 ± 0.8
O=CCCl.[CH2-][S+](C)C>>[CH2-][S+](C)COCCCl  57.8 ± 0.6  -3.8 ± 0.6
C=COCC#N.CPC(C)C>>CPC(C)CCCOCC#N  102.0 ± 0.9  -21.0 ± 0.8